Calculated reactions (gas phase, no zero-point energy; closed-shell steps only; machine-learned potential)

**C=C1CN=C(N)/C1=C/O**

| product | barrier (kcal/mol) | kind |
|---|---|---|
| CC1=C(C=O)C(N)=NC1 | 22.8 ± 0.7 | [1,5] hydrogen shift |
| C=C(/C=C\O)CN=C=N | 86.0 ± 0.6 |  |

**CC1=C(CO)OCOC1**

| product | barrier (kcal/mol) | kind |
|---|---|---|
| C=C(C)C(=O)CO.C=O | 35.7 ± 0.4 | retro-[4+2] cycloaddition |
| C=C1COCOC1=C.O | 73.2 ± 0.4 | loss of water |
| CC1(C(=O)CO)COC1 | 74.6 ± 2.1 | [1,3] shift of a group |
| C[C@@]12CO[C@@H]1O[C@@H]2CO | 83.4 ± 0.4 |  |
| C=C1OCOC=C1C.O | 86.0 ± 0.4 | loss of water |

**C=NC1=NNCCN1C**

| product | barrier (kcal/mol) | kind |
|---|---|---|
| C=NCCNN=C=NC | 61.5 ± 0.7 |  |
| C=C.C=N/C(N=N)=N\C | 64.2 ± 0.7 | retro-[4+2] cycloaddition |
| CN=C=NNC/C=N/C | 66.4 ± 0.6 |  |
| C=NC1=N[NH2+]C[CH-]N1C | 73.5 ± 0.6 | hydrogen shift |
| C=N[C-](/N=N\C)[N+](=C)C | 105.0 ± 0.6 |  |

**CC1=C(O)C(O)OCC1**

| product | barrier (kcal/mol) | kind |
|---|---|---|
| C/C(CCO)=C(\O)C=O | 49.5 ± 0.4 |  |
| C[C@@H]1CCO[C@H]2O[C@]21O | 61.9 ± 0.4 |  |
| CC1=CCOC=C1O.O | 70.3 ± 0.4 | loss of water |
| C[C@@H]1CCO[C@@H](O)C1=O | 74.5 ± 0.4 |  |
| C=C/C(C)=C(/O)C(O)O | 76.0 ± 0.4 |  |
| C/C(=C\O)CCOC=O | 83.5 ± 0.4 |  |